Isomers, calculated energies in kcal/mol (gas phase, electronic energies; best shapes found; machine-learned potential, ±0.5 kcal/mol)

CN(C)CC#N  0.0
CN1CC=NC1  4.7
[C-]#[N+]CN(C)C  19.5
C=N[C]N(C)C  39.8

ClC1CCCC1  0.0
C=CCC(C)Cl  15.1
C=CC(C)CCl  16.8
C=CCCCCl  17.2
C[C@@H]1C[C@H](Cl)C1  17.7
C[C@H]1C[C@H]1CCl  22.5

CS(=O)(=O)CC#N  0.0
CS(=O)CN=C=O  2.2
O=S1(=O)CC=NC1  6.2
[C-]#[N+]CS(C)(=O)=O  23.9
CS(=O)(=O)C1C=N1  40.0
CS(=O)(=O)C1=NC1  45.8
[C-]#[N+]C=S(C)(=O)O  65.3
[C-]#[N+]CS(=C)(=O)O  68.8

C[C@]12CCO[C@H]1CSN2  0.0
CC1(CCO)C=CSN1  11.5
C=C1CCOC1CSN  17.3
C/C1=C/COCCSN1  21.0
C/C1=N\SCCOCC1  23.4